Isomers, calculated energies in kJ/mol (electronic energies, gas phase; best shapes found; from a machine-learned potential, ±2 kJ/mol)

CCC(NS)C(=O)C=S  0
CC[C@@H]1N(S)[C@]1(O)C=S  60
CCC(NS)C(O)=C=S  64
CC[C@@H](NS)[C@H]1OC1=S  68

---

CCC(=O)C(O)(Cl)NC  0
CCC(O)(Cl)/C(O)=N/C  3
CCC(=O)C([O-])(Cl)[NH2+]C  47
C/C=C(\O)C(O)(Cl)NC  48

---

N=C(Br)NCSC=O  0
BrC1=NOCSCN1  207
C=N/C(Br)=N\OCS  271

---

C=CCN(CC)N[SiH3]  0
CCN1CC(C)N1[SiH3]  17
CCN1CC(C[SiH3])N1  61

---

C=CN[SiH](C)C(=O)F  0
C[Si@@H]1N=CC[C@@]1(O)F  37
C[Si@@H]1N[C@H]2C[C@]1(F)O2  117

---

Cc1nc(C)c(O)o1  0
CC(=O)/N=C(/C)C=O  43
CC(=O)N1C(=O)C1C  88
CC(=C=O)/N=C(/C)O  91
CC(=O)N1C(C)=C1O  276

---

CN(O)C(O)C=N  0
CN1O[C@@H](N)[C@@H]1O  15
CN(O)[C@@H]1O[C@H]1N  54

---

CCOC(S)C=C=S  0
CCOC=C=C(S)S  40
CCOC(S)C#CS  67

---

C/C=C(\C=S)ON  0
C=CC1(ON)CS1  8
C=CC(C=S)ON  29
C=CC(=S)C[NH2+][O-]  66
C=C=C(CS)ON  86

---

C=CC(=O)C/C=N/O  0
C=C=C(O)C/C=N\O  103
C=C[C@@]1(O)C[C@H]1N=O  141
C=CC1(O)C/C1=N/O  149